Easiest calculated reactions found for N#CCCl, by partner (gas phase, electronic energies; relative to separate molecules)

| partner | products | barrier (eV) | reaction energy (eV) |
|---|---|---|---|
| cyclopentadiene | ClCC1=N[C@H]2C=C[C@@H]1C2 | 0.97 ± 0.03 | -0.35 ± 0.03 |
| silane | [SiH3]/N=C/CCl | 2.21 ± 0.02 | -0.99 ± 0.02 |
| hydrazoic acid | [N-]=[N+]=NC(=N)CCl | 0.96 ± 0.02 | -0.61 ± 0.02 |
| 1-methoxybutadiene | COC1C=CCC(CCl)=N1 | 1.10 ± 0.03 | -1.25 ± 0.03 |
| phenol | N=C(CCl)C1C=CC=CC1=O | 1.31 ± 0.03 | +0.29 ± 0.03 |
| borane | B/N=C\CCl | 0.02 ± 0.02 | -1.94 ± 0.02 |
| hydrogen fluoride | N=C(F)CCl | 2.04 ± 0.02 | -0.28 ± 0.02 |